Calculated reactions, lowest barriers found (gas phase, no zero-point energy; products apart; machine-learned potential, ±0.6 kcal/mol)

C=C1CC(C)(N)C1(C)C
  CC(=N)CC(C)=C(C)C   activation energy 41.3 kcal/mol   ΔE -11.2 kcal/mol
  C=C(C)C(C)(C)C(C)=N   activation energy 43.6 kcal/mol   ΔE -10.1 kcal/mol
  C=C1C=C(C)C1(C)C.N   activation energy 64.7 kcal/mol   ΔE 14.8 kcal/mol
  C=C(CC(C)=N)C(C)C   activation energy 82.0 kcal/mol   ΔE -10.2 kcal/mol
NCC(=O)C1(S)CS1
  NCC(=O)C(=S)CS   activation energy 34.4 kcal/mol   ΔE -0.5 kcal/mol
  NCC(=O)/C(S)=C\S   activation energy 45.3 kcal/mol   ΔE -0.9 kcal/mol
  NCC(=O)C(S)C=S   activation energy 51.5 kcal/mol   ΔE 2.4 kcal/mol
  CSC(=S)C(=O)CN   activation energy 71.6 kcal/mol   ΔE -7.6 kcal/mol
C=C(CN)/C(=C/C)CN
  CC1CC(CN)=C1CN   activation energy 43.9 kcal/mol   ΔE 5.3 kcal/mol
C=C(N)CC(N)(S)OC
  CO[C@@]1(N)C[C@](C)(N)S1   activation energy 20.1 kcal/mol   ΔE -5.8 kcal/mol
  C=C(N)CC([NH3+])([S-])OC   activation energy 30.8 kcal/mol   ΔE 13.1 kcal/mol